[1,3] hydrogen shift: 10 computed examples (electronic energies, gas phase; closed-shell steps only; ±3 kJ/mol)

(reaction energy; kJ/mol)
Nc1nc(=O)[nH]cc1S>>Nc1nc(O)ncc1S  -4
O=C=NC1=NCNC1(O)Br>>O=C=NC1=NC[NH2+]C1([O-])Br  40
C#CN(CN(C)Cl)C(C)=S>>C#CN(CN(C)Cl)C(=C)S  70
COc1c(C)nsc1O>>C=C1NSC(O)=C1OC  115
C[Si](C)(C)c1c[nH]c(=O)nc1N>>C[Si](C)(C)c1c[nH]c(=O)[nH]c1=N  0
CBN1CCC1Br>>C[BH2-][N+]1=C(Br)CC1  148
C[C@@H]1N[C@H](CN)OC1=O>>CC1=C(O)OC(CN)N1  124
C=C(N)N(CN)COCC>>[CH-]=C(N)[NH+](CN)COCC  299
C=C=C(OC)POCO>>C=C/C(OC)=P/OCO  -69
Nc1nc(=O)[nH]cc1Br>>N=c1[nH]c(=O)[nH]cc1Br  5